Calculated reactions and barriers (gas phase, electronic energies)

OC1=C(F)[N:2](Cl)[S:1]1 → OC(/C(F)=[N:2]/Cl)=[S:1] (ring opening): broken S1–N2; ΔE = -1.70 ± 0.02 eV; Ea = 0.48 ± 0.09 eV